Calculated reactions, lowest barriers found (gas phase, no zero-point energy; products apart; closed-shell steps only; from a machine-learned potential)

Start: CNC1=C(C)CON1C

| product | barrier (kJ/mol) | reaction energy (kJ/mol) | kind |
|---|---|---|---|
| C/N=C(\NC)C1(C)CO1 | 191 ± 9 | -92 ± 3 | [1,3] shift of a group |
| C=N/C(NC)=C(/C)CO | 243 ± 3 | -96 ± 3 |  |

Start: C[C@@H]1C[C@H](N)C[C@H]2C=CP12

| product | barrier (kJ/mol) | reaction energy (kJ/mol) | kind |
|---|---|---|---|
| C[C@@H]1C[C@H](N)C/C=C\C=P\1 | 135 ± 3 | 107 ± 3 | ring opening |
| C[C@@H]1C[C@H](N)C/C=C\C=P/1 | 222 ± 3 | 10 ± 3 | ring opening |
| C[C@@H]1C=CC[C@H]2C=CP12.N | 290 ± 3 | 55 ± 3 | loss of ammonia |
| CC(C)P1C=CC1CC=N | 423 ± 3 | 54 ± 3 |  |

Start: CCC1=C(OC)NC(C)CS1

| product | barrier (kJ/mol) | reaction energy (kJ/mol) | kind |
|---|---|---|---|
| CCC1=C=NC(C)CS1.CO | 249 ± 3 | 194 ± 3 | loss of methanol |
| CCC1=C([OH+]C)[N-]C(C)CS1 | 251 ± 3 | 244 ± 3 | [1,3] hydrogen shift |
| CC[C@@]1(C)SC[C@@H](C)NC1=O | 284 ± 3 | -140 ± 3 | [1,3] shift of a group |
| C/C=C/S/C(CC)=C(\N)OC | 315 ± 3 | 57 ± 3 |  |
| C=C(C)NC(OC)C(=S)CC | 354 ± 4 | 71 ± 3 |  |
| C/C=N/C(OC)=C(/CC)SC | 413 ± 3 | 70 ± 3 |  |

Start: C=C[C@@H](C)[C@](C)(F)CC

| product | barrier (kJ/mol) | reaction energy (kJ/mol) | kind |
|---|---|---|---|
| C=C/C(C)=C(/C)CC.F | 239 ± 3 | 56 ± 3 | loss of hydrogen fluoride |
| C/C=C(\C)F.C/C=C/C | 271 ± 3 | 97 ± 3 |  |